Partners for C=CCCO: lowest computed barriers found (gas phase, electronic energies; relative to separate molecules; from a machine-learned potential)

- methyl vinyl ether → COC(C)C/C=C/CO (barrier 39.5 ± 0.4 kcal/mol, reaction energy -22.6 ± 0.4 kcal/mol)
- hydrogen sulfide → CC(S)CCO (barrier 43.5 ± 0.5 kcal/mol, reaction energy -21.1 ± 0.4 kcal/mol)
- methanethiol → CSC(C)CCO (barrier 40.8 ± 0.5 kcal/mol, reaction energy -24.2 ± 0.5 kcal/mol)
- ethanol → CCOC(C)CCO (barrier 52.5 ± 0.3 kcal/mol, reaction energy -20.6 ± 0.3 kcal/mol)
- methylenetrimethylphosphorane → C=CCCOP(C)(C)(C)C (barrier 2.3 ± 0.7 kcal/mol, reaction energy -21.2 ± 0.7 kcal/mol)
- aniline → NC1=C[C@@H]2C=C[C@H]1[C@H](CCO)C2 (barrier 37.0 ± 0.8 kcal/mol, reaction energy 2.5 ± 0.8 kcal/mol)